Easiest reactions found, calculated (gas phase, electronic energies; products apart; closed-shell steps only)

Reactions of C[C@H]1C=C[C@@H](N)CS1

| product | barrier (kcal/mol) | reaction energy (kcal/mol) | kind |
|---|---|---|---|
| C/C=C/CC(N)C=S | 67 ± 1 | 18 ± 1 |  |
| C[C@H]1C=C[C@@H]([NH3+])[CH-]S1 | 70 ± 1 | 69 ± 1 | [1,3] hydrogen shift |
| C=C(N)/C=C\C(C)S | 79 ± 1 | 13 ± 1 |  |
| C[C@H]1C[C@H]2N[C@H]2CS1 | 81 ± 1 | 11 ± 1 |  |
| NC1C=CCCSC1 | 97 ± 1 | 6 ± 1 |  |

Reactions of NCC(CN)N=S

| product | barrier (kcal/mol) | reaction energy (kcal/mol) | kind |
|---|---|---|---|
| C=N.NC/C=N/S | 23 ± 2 | 7 ± 2 |  |
| NCC1CNSN1 | 38 ± 2 | -19 ± 2 |  |
| NCC(CN)=NS | 52 ± 2 | -18 ± 2 | [1,3] hydrogen shift |